Isomers by computed energy, kcal/mol (gas phase, electronic energies; best shapes found; machine-learned potential, ±0.6 kcal/mol)

CC1=C(O)CC(Br)N=C1 < CC1=CN=CCC1(O)Br < C[C@H]1C=NC=C[C@@]1(O)Br < C=C1C=NCCC1(O)Br < C/C=N\C=C(\C)C(=O)Br < C=C/N=C\C(C)C(=O)Br < C[C@]12CN=CC[C@@]1(Br)O2
0.0, 2.8, 5.7, 7.4, 8.0, 14.1, 16.6

OB(O)OCc1ccco1 < OB1OCC2(CC=CO2)O1 < OB1OC[C@H]2OC=C[C@@H]2O1 < C=C1OC=CC1OB(O)O < C=C=CC(=O)COB(O)O < O=CC=C=CCOB(O)O
0.0, 1.1, 15.6, 16.0, 25.8, 29.2

C=C(SC=O)C(F)CO < OCC1(F)COCC1=S < OC/C(F)=C1\COCS1 < F[C@]1([C@H]2COCS2)CO1 < C=C(F)C(=S)COCO
0.0, 4.6, 7.5, 12.7, 16.8